Lowest calculated barriers found (electronic energies, gas phase; reactants and products apart; closed-shell steps only)

reactant: CC#CCC(=N)OC(F)(F)F
product: C=C=CC.N#COC(F)(F)F
barrier: 60.1 ± 0.8 kcal/mol
reaction energy: 35.3 ± 0.8 kcal/mol

reactant: CC#CCC(=N)OC(F)(F)F
product: CC#C/C=C(/N)OC(F)(F)F
barrier: 67.6 ± 0.8 kcal/mol
reaction energy: 6.9 ± 0.8 kcal/mol

reactant: CC#CCC(=N)OC(F)(F)F
product: CC#CC.N#COC(F)(F)F
barrier: 106.3 ± 0.8 kcal/mol
reaction energy: 31.2 ± 0.8 kcal/mol


reactant: C#[N+][O-].CC(=N)c1ccccc1
product: CC(=N)C1=CC=C[C@@H]2ON=C[C@H]12
barrier: 21.9 ± 0.9 kcal/mol
reaction energy: -15.0 ± 0.8 kcal/mol


reactant: C=CC(=C)OC.CC(=N)c1ccc(F)cc1
product: COC1=CC[C@@H]2C(F)=CC=C(C(C)=N)[C@@H]2C1
barrier: 38.7 ± 1.1 kcal/mol
reaction energy: -6.9 ± 1.1 kcal/mol

reactant: C=CC(=C)OC.CC(=N)c1ccc(F)cc1
product: C/C=C(\CCC(=N)c1ccc(F)cc1)OC
barrier: 55.0 ± 2.3 kcal/mol
reaction energy: -20.2 ± 1.1 kcal/mol


reactant: C#CCCC=N
product: C=C=CCC=N
barrier: 67.6 ± 2.1 kcal/mol
reaction energy: 0.3 ± 0.4 kcal/mol

reactant: C#CCCC=N
product: C#CC/C=C/N
barrier: 68.5 ± 0.4 kcal/mol
reaction energy: 2.7 ± 0.4 kcal/mol

reactant: C#CCCC=N
product: C=C=C.C=C=N
barrier: 71.0 ± 0.4 kcal/mol
reaction energy: 29.2 ± 0.4 kcal/mol

reactant: C#CCCC=N
product: C1=CNC=CC1
barrier: 79.6 ± 2.0 kcal/mol
reaction energy: -30.6 ± 0.4 kcal/mol


reactant: CN/C(CO)=C(/C)O
product: C=C(O)C(=C)NC.O
barrier: 61.2 ± 0.7 kcal/mol
reaction energy: 8.9 ± 0.6 kcal/mol

reactant: CN/C(CO)=C(/C)O
product: C=C=C(CO)NC.O
barrier: 83.5 ± 0.6 kcal/mol
reaction energy: 31.0 ± 0.6 kcal/mol

reactant: CN/C(CO)=C(/C)O
product: C=O.CN/C=C(/C)O
barrier: 100.2 ± 0.6 kcal/mol
reaction energy: 19.6 ± 0.6 kcal/mol


reactant: O[C@@H]1NN[C@H]2C[C@@H]1C2
product: NN[C@H]1C[C@@H](C=O)C1
barrier: 39.2 ± 0.6 kcal/mol
reaction energy: 5.7 ± 0.6 kcal/mol

reactant: O[C@@H]1NN[C@H]2C[C@@H]1C2
product: C1=NN[C@H]2C[C@@H]1C2.O
barrier: 52.2 ± 0.6 kcal/mol
reaction energy: 5.7 ± 0.6 kcal/mol

reactant: O[C@@H]1NN[C@H]2C[C@@H]1C2
product: C[C@@H]1CC=NN[C@H]1O
barrier: 88.0 ± 0.6 kcal/mol
reaction energy: -21.6 ± 0.6 kcal/mol

reactant: O[C@@H]1NN[C@H]2C[C@@H]1C2
product: O=CNNC1CCC1
barrier: 92.3 ± 0.6 kcal/mol
reaction energy: -8.2 ± 0.6 kcal/mol

reactant: O[C@@H]1NN[C@H]2C[C@@H]1C2
product: O/C=N/NC1CCC1
barrier: 106.5 ± 0.6 kcal/mol
reaction energy: 3.2 ± 0.6 kcal/mol


reactant: CSC1(C(O)Br)CC1
product: Br.CSC1(C=O)CC1
barrier: 22.7 ± 0.6 kcal/mol
reaction energy: 9.8 ± 0.6 kcal/mol

reactant: CSC1(C(O)Br)CC1
product: CS/C(=C\O)CCBr
barrier: 55.1 ± 0.7 kcal/mol
reaction energy: -10.8 ± 0.6 kcal/mol


reactant: C[C@@H]1O[C@H]([SiH3])C(F)=C1[SiH3]
product: CC1O[SiH2]CC(F)=C1[SiH3]
barrier: 55.3 ± 0.6 kcal/mol
reaction energy: -46.0 ± 0.6 kcal/mol

reactant: C[C@@H]1O[C@H]([SiH3])C(F)=C1[SiH3]
product: C=C/C([SiH3])=C(/F)C(O)[SiH3]
barrier: 63.5 ± 0.7 kcal/mol
reaction energy: 12.4 ± 0.6 kcal/mol

reactant: C[C@@H]1O[C@H]([SiH3])C(F)=C1[SiH3]
product: CC(=O)C([SiH3])/C(F)=C/[SiH3]
barrier: 63.5 ± 2.1 kcal/mol
reaction energy: -10.4 ± 0.6 kcal/mol

reactant: C[C@@H]1O[C@H]([SiH3])C(F)=C1[SiH3]
product: C[C@@H]1O[C@@H]2[SiH2][C@]2(F)[C@H]1[SiH3]
barrier: 64.2 ± 0.7 kcal/mol
reaction energy: 17.9 ± 0.6 kcal/mol

reactant: C[C@@H]1O[C@H]([SiH3])C(F)=C1[SiH3]
product: C/C=C(\[SiH3])C(F)C(=O)[SiH3]
barrier: 70.5 ± 2.1 kcal/mol
reaction energy: 3.3 ± 0.6 kcal/mol

reactant: C[C@@H]1O[C@H]([SiH3])C(F)=C1[SiH3]
product: CC1[OH+]C([SiH3])=C(F)[C-]1[SiH3]
barrier: 71.8 ± 0.6 kcal/mol
reaction energy: 58.1 ± 0.6 kcal/mol